Isomers by computed energy, kcal/mol (electronic energies, gas phase; best shapes found)

isomer,energy
O=CC(=O)C1=CC1,0
O=C1COC2C=C12,12 ± 1
O=CC1=C2CC2O1,46 ± 1

isomer,energy
CC1(C)CSC(=N)C1OCO,0
CC(C)(CS)C(C#N)OCO,10 ± 1
CC1(C)[C@@H](S)C(=N)[C@@H]1OCO,27 ± 1
CC(C)(CS)[C@@H]1[C]N[C@@H](O)O1,35 ± 1
C[C@@]1(CS)CN[C][C@H]1OCO,49 ± 1
CC1(C)CSN[C]C1OCO,56 ± 1

isomer,energy
C=CCC(=O)N(S)CC,0
C=C(CC=O)N(S)CC,17 ± 1
C=C1CC(N(S)CC)O1,27 ± 1

isomer,energy
C/C(S)=C(/C(=O)Cl)P(C)CO,0
CP1COC(C)(S)/C1=C(\O)Cl,4 ± 1
CC(=S)/C(=C(\O)Cl)P(C)CO,10 ± 1

isomer,energy
CC(F)(F)C1C=CCNS1,0
CC(F)(F)[C@@H]1C[C@H]2CN2S1,13 ± 1
CC(F)(F)/C=C/C=C\NS,15 ± 1
CC(F)(F)/C=C/CCN=S,32 ± 2

isomer,energy
CN1C[C@H](Cl)C[C@@H](C=O)C1,0
CN1C[C@@H]2CO[C@@](Cl)(C2)C1,4 ± 1
CN1C=C(Cl)CC(CO)C1,9 ± 1
CN1CC(Cl)=CC(CO)C1,10 ± 1
[CH2-][NH+]1CC2COC(Cl)(C2)C1,64 ± 1